Lowest calculated barriers found (gas phase, electronic energies; relative to separate molecules; products apart, ions in contact; machine-learned potential)

reaction, barrier, reaction energy (eV)
C1CSCO1.CNCC(C)S>>CC(S)CN(C)COCCS,2.11 ± 0.03,-0.27 ± 0.03
CC1=NC(CO)C1>>C=C(C)/N=C\CO,1.72 ± 0.02,0.09 ± 0.02
CC1=NC(CO)C1>>C=O.CC1CC=N1,2.56 ± 0.02,1.17 ± 0.02
CC1=NC(CO)C1>>C=CCO.CC#N,3.28 ± 0.02,0.11 ± 0.02
CC1=NC(CO)C1>>CC1=NC(C)CO1,3.40 ± 0.02,-1.15 ± 0.02
CC1=NC(CO)C1>>C=C1CC(CO)N1,3.40 ± 0.02,0.23 ± 0.02
C=NF.NCCC(N)O>>NC(O)CCNCNF,1.86 ± 0.03,-0.30 ± 0.03
C=NF.NCCC(N)O>>N=CCCN.OCNF,1.96 ± 0.03,0.37 ± 0.03
C=NF.NCCC(N)O>>NCCC(O)NCNF,2.06 ± 0.03,-0.24 ± 0.03
C=NF.NCCC(N)O>>NCCC(N)OCNF,2.28 ± 0.03,-0.17 ± 0.03
C=NCOCS.CN(N)C=C=S>>C=N/C=[O+]\CS.CN(N)/C=C/[S-],1.45 ± 0.09,0.34 ± 0.09
O=CC12OC(F)C3[BH-]1[O+]32>>O=C[C@@]12OB[C@@H]1[C@H](F)O2,0.84 ± 0.03,-1.30 ± 0.03
O=CC12OC(F)C3[BH-]1[O+]32>>FC1OC2=CO[BH-]3C1[O+]32,2.20 ± 0.03,-0.03 ± 0.03
O=CC12OC(F)C3[BH-]1[O+]32>>O=CC1=[O+]C(C(=O)F)[BH2-]1,2.20 ± 0.03,0.23 ± 0.03
CC1(N=S)CC1.NOC1=C(S)C1>>CC1(NSC2(ON)CC2=S)CC1,-0.07 ± 0.09,-2.17 ± 0.09
C=COC(F)(S)C(=C)C>>C=C(C)C(F)=S.CC=O,1.37 ± 0.03,-0.06 ± 0.03
C=COC(F)(S)C(=C)C>>C/C(CCC=O)=C(\F)S,1.46 ± 0.03,-0.57 ± 0.03
C=COC(F)(S)C(=C)C>>C/C(CCC=O)=C(/F)S,1.58 ± 0.03,-0.56 ± 0.03
C=COC(F)(S)C(=C)C>>C=COC(=S)C(=C)C.F,1.75 ± 0.03,0.03 ± 0.03
C=COC(F)(S)C(=C)C>>C=C(C)C(F)=S.C=CO,1.85 ± 0.03,0.34 ± 0.03
C=COC(F)(S)C(=C)C>>C=C=O.CC(C)=C(F)S,2.33 ± 0.03,0.33 ± 0.03
CC(Cl)=C=C(NO)C(C)F>>CC#C/C(=N/O)C(C)F.Cl,1.22 ± 0.03,0.18 ± 0.03
CC(Cl)=C=C(NO)C(C)F>>C/C(Cl)=C/C(=N/O)C(C)F,1.94 ± 0.03,-1.09 ± 0.03
CC(Cl)=C=C(NO)C(C)F>>C=CC(=C=C(C)Cl)NO.F,2.57 ± 0.03,0.61 ± 0.03
CC(Cl)=C=C(NO)C(C)F>>C/C(Cl)=C\C(=[NH+]\[O-])C(C)F,2.88 ± 0.09,-0.74 ± 0.03